Easiest reactions found, calculated (electronic energies, gas phase; reactants and products apart; machine-learned potential, ±0.4 kcal/mol)

{"reactant": "BO.SCCCl", "reactions_kcal_mol": [{"product": "OBSCCCl.[H][H]", "barrier": 27.2, "reaction_energy": -14.1}, {"product": "OBC(S)CCl.[H][H]", "barrier": 43.1, "reaction_energy": 2.7}, {"product": "OBC(Cl)CS.[H][H]", "barrier": 46.1, "reaction_energy": 0.2}, {"product": "CCS.OBCl", "barrier": 57.1, "reaction_energy": -37.7}]}